Lowest calculated barriers found (gas phase, electronic energies)

reactant: NC/C(F)=C(/Cl)N=O
product: N/C=C(F)/C(Cl)=N\O
barrier: 23.1 ± 0.6 kcal/mol
reaction energy: -18.5 ± 0.6 kcal/mol

reactant: NC/C(F)=C(/Cl)N=O
product: N/C=C(F)\C(Cl)=N/O
barrier: 26.0 ± 0.6 kcal/mol
reaction energy: -15.8 ± 0.6 kcal/mol

reactant: NC/C(F)=C(/Cl)N=O
product: O/N=C(/Cl)C1(F)CN1
barrier: 33.0 ± 0.6 kcal/mol
reaction energy: -0.5 ± 0.6 kcal/mol

reactant: NC/C(F)=C(/Cl)N=O
product: NC[C@]1(F)N2O[C@@]21Cl
barrier: 54.5 ± 2.1 kcal/mol
reaction energy: 25.5 ± 0.6 kcal/mol

reactant: NC/C(F)=C(/Cl)N=O
product: FC1=C(Cl)NONC1
barrier: 70.7 ± 0.6 kcal/mol
reaction energy: 20.6 ± 0.6 kcal/mol